Reactions found by calculation (gas phase, electronic energies; reactants and products apart; closed-shell steps only; from a machine-learned potential)

reactant: CC[PH:1]C(C)Cl.FCPO[C:3]#[CH:2]
product: CC[P:1](C(C)Cl)/[CH:2]=[CH:3]/OPCF
bonds: broken P1-H4; formed P1-C2, H4-C3
barrier: 214 ± 4 kJ/mol
reaction energy: -223 ± 4 kJ/mol

reactant: CCPC(Cl)[CH3:1].FCPOC#[CH:2]
product: CCPC(Cl)[CH2:1][CH2:2][C]OPCF
bonds: broken C1-H3; formed C1-C2, H3-C2
barrier: 245 ± 9 kJ/mol
reaction energy: +2 ± 4 kJ/mol

reactant: ClCC1=C[CH2:1][O:2]1
product: ClCC(C=[CH2:1])=[O:2]
bonds: broken C1-O2
barrier: 114 ± 2 kJ/mol
reaction energy: -109 ± 2 kJ/mol

reactant: C1=C([CH2:2][Cl:1])O[CH2:3]1
product: C1=[CH:3]OC1=[CH2:2].[ClH:1]
bonds: broken Cl1-C2, C3-H4; formed Cl1-H4
barrier: 262 ± 2 kJ/mol
reaction energy: +74 ± 2 kJ/mol

reactant: C1O[C:3]([CH2:2][Cl:1])=[CH:4]1
product: C1O[C@:3]2([Cl:1])[CH2:2][C@H:4]12
bonds: broken Cl1-C2; formed Cl1-C3, C2-C4
barrier: 265 ± 9 kJ/mol
reaction energy: +41 ± 2 kJ/mol

reactant: ClC[C:1]1=[CH:2][CH2:3][O:4]1
product: ClC[C:1]#[CH:2].[CH2:3]=[O:4]
bonds: broken C1-O4, C2-C3
barrier: 333 ± 2 kJ/mol
reaction energy: +96 ± 2 kJ/mol

reactant: Cl[CH2:1][C:2]1=CC[O:3]1
product: Cl[CH:1]=[C:2]=CC[OH:3]
bonds: broken C1-H4, C2-O3; formed O3-H4
barrier: 347 ± 2 kJ/mol
reaction energy: +10 ± 2 kJ/mol

reactant: C/C(=[CH:3]\C[CH:2]=[CH2:1])[CH:4](C)CBr
product: C/C([C@@H:3]1C[C@@H:2]1[CH3:1])=[C:4](/C)CBr
bonds: broken C4-H5; formed C1-H5, C2-C3
barrier: 218 ± 3 kJ/mol
reaction energy: +13 ± 3 kJ/mol

reactant: C/C(=[CH:3]\C[CH:2]=[CH2:1])[CH:4](C)CBr
product: C/C([C@H:3]1C[C@@H:2]1[CH3:1])=[C:4](\C)CBr
bonds: broken C4-H5; formed C1-H5, C2-C3
barrier: 273 ± 3 kJ/mol
reaction energy: +8 ± 3 kJ/mol

reactant: CC(CBr)/[C:3](C)=[CH:2]/CC=[CH2:1]
product: C[C@@H](CBr)[C@@:3]1(C)[CH:1]=CC[CH2:2]1
bonds: broken C1-H4; formed C1-C3, C2-H4
barrier: 431 ± 3 kJ/mol
reaction energy: -72 ± 3 kJ/mol

reactant: C/C([CH2:3][O:2]C=[CH2:1])=[CH:4]\P
product: CC(=[CH2:3])[CH:4](P)[CH2:1]C=[O:2]
bonds: broken O2-C3; formed C1-C4
barrier: 135 ± 2 kJ/mol
reaction energy: -68 ± 2 kJ/mol

reactant: C=[CH:1][O:2][CH2:3]/C(C)=[CH:4]/P
product: C=[C:1]=[O:2].CC(=[CH2:3])[CH2:4]P
bonds: broken C1-H5, O2-C3; formed C4-H5
barrier: 209 ± 2 kJ/mol
reaction energy: +18 ± 2 kJ/mol

reactant: C=COC/[C:1](C)=C/[PH2:2]
product: C=COC[CH:1](C)C=[PH:2]
bonds: broken P2-H3; formed C1-H3
barrier: 304 ± 3 kJ/mol
reaction energy: -1 ± 2 kJ/mol

reactant: P/C=C(/CO[CH:2]=[CH2:1])[CH3:3]
product: P/C=C1/CO[CH:2]([CH3:1])[CH2:3]1
bonds: broken C3-H4; formed C1-H4, C2-C3
barrier: 361 ± 9 kJ/mol
reaction energy: -72 ± 2 kJ/mol

reactant: C/[C:2](COC=[CH2:1])=[CH:3]\P
product: C[C:2]1([CH2:3]P)COC=[CH:1]1
bonds: broken C1-H4; formed C1-C2, C3-H4
barrier: 362 ± 2 kJ/mol
reaction energy: -68 ± 2 kJ/mol

reactant: CNN1S[CH:2]=[CH:1]1.CO/[N:3]=C(/O)[NH2:4]
product: CNN1S[CH2:2][CH:1]1[N:3](OC)C(O)=[NH:4]
bonds: broken N4-H5; formed C1-N3, C2-H5
barrier: 152 ± 4 kJ/mol
reaction energy: -63 ± 4 kJ/mol

reactant: C[CH:1](/C(F)=[N:4]/CN)[CH2:2][NH2:3]
product: C/[CH:1]=C(/F)[NH:4]CN.[CH2:2]=[NH:3]
bonds: broken C1-C2, N3-H5; formed N4-H5
barrier: 212 ± 3 kJ/mol
reaction energy: +143 ± 3 kJ/mol

reactant: CC(CN)/C(F)=[N:1]/[CH2:2][NH2:3]
product: CC(CN)C(F)=[NH:1].[CH2:2]=[NH:3]
bonds: broken N1-C2, N3-H4; formed N1-H4
barrier: 277 ± 3 kJ/mol
reaction energy: +72 ± 3 kJ/mol

reactant: CC(C[NH2:1])/[C:2](F)=[N:3]/CN
product: C[C@H]1C[NH:1][C@:2]1(F)[NH:3]CN
bonds: broken N1-H4; formed N1-C2, N3-H4
barrier: 287 ± 3 kJ/mol
reaction energy: +36 ± 3 kJ/mol

reactant: C[CH:1](CN)/C(F)=[N:2]/CN
product: C/[C:1](CN)=C(\F)[NH:2]CN
bonds: broken C1-H3; formed N2-H3
barrier: 308 ± 3 kJ/mol
reaction energy: +35 ± 3 kJ/mol

reactant: C[CH:1](/C(F)=N/CN)[CH2:2][NH2:3]
product: C[CH2:1]/C(F)=N/CN.[CH2:2]=[NH:3]
bonds: broken C1-C2, N3-H4; formed C1-H4
barrier: 437 ± 3 kJ/mol
reaction energy: +93 ± 3 kJ/mol

reactant: C/C=N/C(/C=N/C)[O:1][CH2:2][SH:3]
product: C/C=N/C(/C=N/C)[OH:1].[CH2:2]=[S:3]
bonds: broken O1-C2, S3-H4; formed O1-H4
barrier: 180 ± 3 kJ/mol
reaction energy: +61 ± 3 kJ/mol

reactant: C/[CH:1]=[N:2]/C(OCS)/[CH:3]=N/[CH3:4]
product: C[CH2:1][N:2]1[C@@H](OCS)[C@@H:3]1N=[CH2:4]
bonds: broken C4-H5; formed C1-H5, N2-C3
barrier: 264 ± 3 kJ/mol
reaction energy: +86 ± 3 kJ/mol

reactant: C/C=N/[CH:1](/C=[N:2]/C)OCS
product: C/C=N/[C:1](=C\[NH:2]C)OCS
bonds: broken C1-H3; formed N2-H3
barrier: 283 ± 3 kJ/mol
reaction energy: +6 ± 3 kJ/mol

reactant: C/C=N/C(OC[SH:3])/[CH:1]=[N:2]/C
product: C/C=N/C1OC[S:3][N:2](C)[CH2:1]1
bonds: broken S3-H4; formed C1-H4, N2-S3
barrier: 325 ± 3 kJ/mol
reaction energy: -14 ± 3 kJ/mol

reactant: C[C@H](CO)O[C@H:1]1[C@H](C)C[CH2:3][O:2]1
product: C[C@H](CO)O[CH2:1][C@H](C)C[CH:3]=[O:2]
bonds: broken C1-O2, C3-H4; formed C1-H4
barrier: 349 ± 2 kJ/mol
reaction energy: +38 ± 2 kJ/mol

reactant: C[C@@H]1CCO[C@H]1O[C@H:1](C)[CH2:2][OH:3]
product: C[C@@H]1CCO[C@H]1O[CH2:1]C.[CH2:2]=[O:3]
bonds: broken C1-C2, O3-H4; formed C1-H4
barrier: 456 ± 2 kJ/mol
reaction energy: +99 ± 2 kJ/mol

reactant: CB(P)O[CH:1]=[S:2].CC(CF)[PH:3]C
product: CB(P)O[CH2:1][S:2][P:3](C)C(C)CF
bonds: broken P3-H4; formed C1-H4, S2-P3
barrier: 154 ± 4 kJ/mol
reaction energy: -137 ± 4 kJ/mol

reactant: CB(P)O[CH:1]=[S:2].CPC(C)[CH2:3]F
product: CP[C@@H](C)[C@H:3](F)[C@@H:1](OB(C)P)[SH:2]
bonds: broken C3-H4; formed C1-C3, S2-H4
barrier: 276 ± 4 kJ/mol
reaction energy: -81 ± 4 kJ/mol

reactant: CB(P)O[CH:1]=[S:2].CC(CF)P[CH3:3]
product: CB(P)O[C@H:1]([SH:2])[CH2:3]P[C@@H](C)CF
bonds: broken C3-H4; formed C1-C3, S2-H4
barrier: 277 ± 4 kJ/mol
reaction energy: -77 ± 4 kJ/mol

reactant: CB(P)[O:1][CH:2]=S.CPC(CF)[CH3:3]
product: CB(P)[OH:1].CPC(CF)[CH2:3][CH:2]=S
bonds: broken O1-C2, C3-H4; formed O1-H4, C2-C3
barrier: 332 ± 4 kJ/mol
reaction energy: -17 ± 4 kJ/mol

reactant: C[C@:2]1(C#[CH:1])CC[C@@H:3]1C=[O:4]
product: C[C:2]1=C=[CH:1][O:4]/C=[CH:3]/CC1
bonds: broken C2-C3; formed C1-O4
barrier: 197 ± 2 kJ/mol
reaction energy: +75 ± 2 kJ/mol

reactant: C#C[C@@]1(C)[CH2:1][CH2:2][C@@H:3]1C=[O:4]
product: C#CC(C)([CH:1]=[CH2:2])/[CH:3]=C\[OH:4]
bonds: broken C1-H5, C2-C3; formed O4-H5
barrier: 268 ± 8 kJ/mol
reaction energy: +39 ± 2 kJ/mol

reactant: C/[C:4]([SiH3])=C(\CS)[S:3][S:2][CH3:1]
product: C[CH:4]([SiH3])C(CS)=[S:3].[CH2:1]=[S:2]
bonds: broken C1-H5, S2-S3; formed C4-H5
barrier: 180 ± 3 kJ/mol
reaction energy: +129 ± 3 kJ/mol

reactant: CSS/C([CH2:1][SH:2])=[C:3](/C)[SiH3]
product: CSSC(=[CH2:1])[C:3](C)([SiH3])[SH:2]
bonds: broken C1-S2; formed S2-C3
barrier: 226 ± 3 kJ/mol
reaction energy: +12 ± 3 kJ/mol

reactant: CSS/C(=C(\[SiH3])[CH3:3])[CH2:1][SH:2]
product: CSSC(C([SiH3])=[CH2:3])=[CH2:1].[SH2:2]
bonds: broken C1-S2, C3-H4; formed S2-H4
barrier: 232 ± 3 kJ/mol
reaction energy: +86 ± 3 kJ/mol

reactant: CC(C)[C:1]1([OH:2])CS[CH2:3]1
product: CC(C)[C:1]1=[CH:3]SC1.[OH2:2]
bonds: broken C1-O2, C3-H4; formed O2-H4
barrier: 307 ± 2 kJ/mol
reaction energy: +70 ± 2 kJ/mol

reactant: C[CH:1](C)[C:2]1([OH:3])CSC1
product: C[C:1](C)=[C:2]1CSC1.[OH2:3]
bonds: broken C1-H4, C2-O3; formed O3-H4
barrier: 311 ± 2 kJ/mol
reaction energy: +59 ± 2 kJ/mol

reactant: CC(C)[C:1]1([OH:2])CS[CH2:3]1
product: CC(C)[C:1](CS[CH3:3])=[O:2]
bonds: broken C1-C3, O2-H4; formed C3-H4
barrier: 321 ± 2 kJ/mol
reaction energy: -39 ± 2 kJ/mol

reactant: C[CH:1](C)[C:2]1(O)C[S:4][CH2:3]1
product: C[CH:1](C)[CH2:3][C:2]1(O)C[S:4]1
bonds: broken C1-C2, C3-S4; formed C1-C3, C2-S4
barrier: 335 ± 2 kJ/mol
reaction energy: +1 ± 2 kJ/mol

reactant: C[CH:1](C)[C:2]1([OH:3])CSC1
product: C1SC[C:2]1=[O:3].C[CH2:1]C
bonds: broken C1-C2, O3-H4; formed C1-H4
barrier: 367 ± 2 kJ/mol
reaction energy: +53 ± 2 kJ/mol